Calculated barriers (gas phase, no zero-point energy; relative to separate molecules; closed-shell steps only; machine-learned potential)

Start: Cc1ccc(CCN=[N+]=[N-])cc1
1. Cc1ccc(CC=N)cc1.N#N; barrier 1.78 ± 0.09 eV
2. C=Cc1ccc(C)cc1.[N-]=[N+]=N; barrier 2.01 ± 0.04 eV
3. Cc1ccc(C/C=N\N=N)cc1; barrier 2.71 ± 0.04 eV

---

Start: CB(N)NS.O=C=NC#CO
1. CB(N)NSC(=O)N=C=CO; barrier 1.15 ± 0.04 eV
2. CB(NS)NC(=O)N=C=CO; barrier 1.40 ± 0.03 eV
3. CB(N)[NH+](S)/C(=C\[O-])N=C=O; barrier 2.37 ± 0.03 eV
4. NB(CC(=O)N=C=CO)NS; barrier 2.57 ± 0.03 eV

---

Start: [SiH3]CCC1(Cl)CCC=N1
1. Cl.[SiH3]CCC1=NC=CC1; barrier 1.68 ± 0.03 eV
2. Cl.[SiH3]C/C=C1\CCC=N1; barrier 1.82 ± 0.03 eV
3. Cl.[SiH3]CCC1=CCC=N1; barrier 1.93 ± 0.03 eV
4. C=C[SiH3].ClC1=NCCC1; barrier 2.63 ± 0.03 eV
5. [SiH3]N1[C@@H]2CC[C@@]1(Cl)CC2; barrier 2.98 ± 0.03 eV
6. [SiH3]C/C=C1\CCC(Cl)N1; barrier 3.13 ± 0.03 eV
7. CC[SiH3].ClC1=NC=CC1; barrier 3.41 ± 0.03 eV

---

Start: C[SiH](CBr)OC1CC1
1. C[Si](C)(Br)OC1CC1; barrier 2.35 ± 0.02 eV
2. CC[SiH](Br)OC1CC1; barrier 2.63 ± 0.02 eV
3. Br.C=[Si](C)OC1CC1; barrier 3.01 ± 0.11 eV
4. C=C(C)O[SiH](C)CBr; barrier 3.05 ± 0.09 eV
5. C=CCO[SiH](C)CBr; barrier 3.10 ± 0.09 eV
6. CC[CH-]/[O+]=[Si](\C)CBr; barrier 3.16 ± 0.02 eV
7. C[Si@H]1CCC[C@H](Br)O1; barrier 3.43 ± 0.09 eV
8. C1=CC1.C[SiH](O)CBr; barrier 3.70 ± 0.02 eV

---

Start: COC(C)N=[N+]=[N-]
1. COC(C)=N.N#N; barrier 1.59 ± 0.02 eV
2. C/N=C/OC.N#N; barrier 1.75 ± 0.02 eV
3. C=COC.[N-]=[N+]=N; barrier 1.81 ± 0.02 eV
4. CO/C(C)=N/N=N; barrier 2.21 ± 0.02 eV
5. C/C=N\N=N/OC; barrier 2.68 ± 0.02 eV
6. CC1N=NNCO1; barrier 3.11 ± 0.02 eV

---

Start: CC#C[C@]1(F)C[C@@H]1CCl
1. CC#C/C(F)=C(\C)CCl; barrier 2.78 ± 0.09 eV

---

Start: CON(C)C(C)Cl
1. C=CN(C)OC.Cl; barrier 1.43 ± 0.02 eV
2. C/N=C(/C)Cl.CO; barrier 2.62 ± 0.02 eV
3. C=NC(C)Cl.CO; barrier 2.64 ± 0.02 eV
4. C/N=C(\C)Cl.CO; barrier 2.80 ± 0.02 eV

---

Start: CNC(=O)C(N)SC
1. C/N=C(/O)C(N)SC; barrier 2.15 ± 0.02 eV
2. C=S.CN/C(O)=C\N; barrier 2.29 ± 0.02 eV
3. CN/C(O)=C(\N)SC; barrier 2.78 ± 0.02 eV
4. COC(=N)C(N)SC; barrier 3.28 ± 0.02 eV
5. CN=C=O.CSCN; barrier 3.97 ± 0.02 eV